Calculated reaction energies (gas phase, no zero-point energy; relative to separate molecules; from a machine-learned potential, ±1.1 kcal/mol)

From CC1(F)N=C1F.CN(C)c1nnc(F)o1
  CN(C)[C@]12N=N[C@](F)(O1)N1[C@@]2(F)[C@@]1(C)F   ΔE -0.4 kcal/mol  ([4+2] cycloaddition)